Easiest reactions found, calculated (electronic energies, gas phase; products apart; closed-shell steps only)

From CC1(F)CCCCC1
→ C=C1CCCCC1.F: ΔE = 0.82 ± 0.02 eV, barrier 2.42 ± 0.02 eV  (loss of hydrogen fluoride)
→ CC1=CCCCC1.F: ΔE = 0.74 ± 0.03 eV, barrier 2.58 ± 0.02 eV  (loss of hydrogen fluoride)
→ C=C(F)CCCCC: ΔE = 1.10 ± 0.02 eV, barrier 5.10 ± 0.02 eV

---

From C/C=C(\N)N(C)N(C)C
→ C=NC.CC/C(N)=N/C: ΔE = -0.58 ± 0.03 eV, barrier 1.77 ± 0.03 eV
→ C=NC.CC/C(N)=N\C: ΔE = -0.50 ± 0.03 eV, barrier 1.84 ± 0.03 eV
→ C/[C-]=C(\N)[NH+](C)N(C)C: ΔE = 2.88 ± 0.03 eV, barrier 3.10 ± 0.03 eV  ([1,3] hydrogen shift)

---

From C=C1CC(=N)C[Si]1(C)C
→ C=C(N)CC(=C)[Si](=C)C: ΔE = 1.98 ± 0.03 eV, barrier 2.45 ± 0.03 eV
→ C=C(C)[Si](C)(C)CC#N: ΔE = -0.27 ± 0.03 eV, barrier 2.82 ± 0.03 eV
→ C.C=C1CC(=N)C=[Si]1C: ΔE = 1.87 ± 0.03 eV, barrier 3.65 ± 0.03 eV  (loss of methane)
→ C=C1CC(=[Si](C)C)CN1: ΔE = 1.61 ± 0.03 eV, barrier 3.71 ± 0.03 eV  ([3,3] sigmatropic shift)
→ C=C(C)[Si](C)(C)C=C=N: ΔE = 0.68 ± 0.03 eV, barrier 3.80 ± 0.03 eV
→ C=C(CC#N)[Si](C)(C)C: ΔE = -0.17 ± 0.03 eV, barrier 3.93 ± 0.03 eV

---

From BC/C(=C/S)C(C)(C)F
→ BCC(C=S)=C(C)C.F: ΔE = 0.53 ± 0.03 eV, barrier 1.39 ± 0.03 eV  (loss of hydrogen fluoride)
→ BC/C(C=S)=C(\C)F.C: ΔE = 0.99 ± 0.03 eV, barrier 3.18 ± 0.03 eV  (loss of methane)

---

From CN(O)C(N)(N)C(=O)F
→ CN1OC(=O)C1(N)N.F: ΔE = 0.49 ± 0.03 eV, barrier 1.74 ± 0.03 eV  (loss of hydrogen fluoride)
→ CN1OC(O)(F)C1(N)N: ΔE = 0.48 ± 0.03 eV, barrier 2.22 ± 0.03 eV
→ C=NO.NC(N)=C(O)F: ΔE = 1.50 ± 0.03 eV, barrier 2.52 ± 0.03 eV
→ C=NC(N)(N)C(=O)F.O: ΔE = -0.77 ± 0.03 eV, barrier 2.92 ± 0.03 eV  (loss of water)
→ CN=O.NC(N)C(=O)F: ΔE = 1.19 ± 0.03 eV, barrier 3.92 ± 0.03 eV

---

From C=C(F)C12CN3[BH-]1[O+]32
→ C=C(F)C12BON1C2: ΔE = -1.31 ± 0.02 eV, barrier 0.32 ± 0.02 eV
→ C=C(F)C1=[O+][BH-]=NC1: ΔE = -3.16 ± 0.02 eV, barrier 0.90 ± 0.09 eV

---

From N=C=N/C=N\N
→ N=C1[N-]C=N[NH2+]1: ΔE = 0.01 ± 0.02 eV, barrier 0.44 ± 0.02 eV  (ring closure (ring of 5))
→ N=C/N=C\N=N: ΔE = 0.72 ± 0.02 eV, barrier 1.83 ± 0.02 eV  ([1,5] hydrogen shift)

---

From C=C(O)C(C)C(Br)=C=O
→ C[C@@H]1[C@]2(Br)C(=O)C[C@]12O: ΔE = 0.19 ± 0.03 eV, barrier 0.80 ± 0.03 eV
→ C=C1OC(=O)[C@@H](Br)[C@H]1C: ΔE = -1.42 ± 0.03 eV, barrier 1.97 ± 0.03 eV
→ C[C@@H]1C(=O)C[C@]1(Br)C=O: ΔE = -0.56 ± 0.03 eV, barrier 2.36 ± 0.09 eV
→ C=CC(=C)O.OC#CBr: ΔE = 2.48 ± 0.03 eV, barrier 3.13 ± 0.03 eV